Easiest reactions found, calculated (gas phase, electronic energies; reactants and products apart; from a machine-learned potential)

product, barrier, reaction energy (kJ/mol)

From C1=CCNSC=1.NC(O)C1=NC1
C1=CSNCC1.NC(=O)C1=NC1	94 ± 4	-246 ± 4
N[C@H](O)C1=NC2=CCNS[C@@H]2C1	153 ± 9	-423 ± 4

From CCC#CC(C)(O)CS
C=S.CCC=C=C(C)O	191 ± 3	127 ± 3
CC/C=C1/SCC1(C)O	289 ± 3	-65 ± 3
CCC#C/C(C)=C/S.O	295 ± 3	49 ± 3
CC=C=C=C(C)CS.O	308 ± 3	90 ± 3
C=S.CCC#CC(C)O	339 ± 3	136 ± 3
C#CCC.CC(=O)CS	349 ± 3	62 ± 3
CCC#CC(C)=O.CS	381 ± 3	58 ± 3

From C/N=N/[C@](C)(N)[C@@H](N)F
C/N=N/C(C)(N)C=N.F	184 ± 3	79 ± 3
CC(=N)C(N)F.CN=N	237 ± 3	96 ± 3

From C[C@]1(Cl)C[C@@H](O)[C@@H](CN)P1O
C=C1C[C@@H](O)[C@@H](CN)P1O.Cl	221 ± 3	82 ± 3
C[C@]1(Cl)C[C@@H](O)C(CN)=P1.O	261 ± 3	126 ± 3
C[C@]1(Cl)C=C[C@@H](CN)P1O.O	262 ± 3	53 ± 3
NCC1C(O)CC2(Cl)C[PH]12O	281 ± 3	200 ± 3
C[C@](Cl)(C[C@@H](O)CCN)P=O	292 ± 3	40 ± 3
CC(C)(Cl)P(O)C(C=O)CN	374 ± 3	29 ± 3
C=N.C[C@]1(Cl)C[C@@H](O)CP1O	449 ± 3	93 ± 3

From CC1(C)C=C(F)SCC1
C=C.CC(C)=CC(F)=S	217 ± 3	142 ± 3
C=CC(C)(C)CC(F)=S	306 ± 3	55 ± 3
C=CC(C)(C)/C=C(/F)S	308 ± 9	102 ± 3
C=CSC(F)C=C(C)C	386 ± 3	90 ± 3

From CCC1(Br)COC=C1C
CCC1=C(C)C(Br)OC1	101 ± 3	-6 ± 3
Br.CCc1cocc1C	102 ± 3	22 ± 3
CC1=COC[C@H]1[C@@H](C)Br	231 ± 3	11 ± 3
C=C.CC1=C(Br)COC1	292 ± 3	143 ± 3
CCC/C(Br)=C(/C)C=O	341 ± 3	16 ± 3